Lowest calculated barriers found (electronic energies, gas phase; products apart; closed-shell steps only)

reaction, barrier, reaction energy (kcal/mol)
CC#CC#C/C(=C\C)CO >> C=O.CC#CC=C=C=CC  56.1 ± 0.4  33.8 ± 0.4
CC#CC#C/C(=C\C)CO >> CC=C=C=C1/C(=C\C)C1O  84.5 ± 0.4  28.4 ± 0.4
CC#CC#C/C(=C\C)CO >> CC#CC1=C=C(CC)CO1  104.0 ± 0.4  29.8 ± 0.5
C/C(CCl)=N/NS >> C/C(CCl)=[NH+]/N[S-]  36.0 ± 0.5  22.7 ± 0.5
CC([SiH3])/C(Cl)=C(/O)CN >> C/C=C(Cl)\C(O)=C\N.[SiH4]  59.1 ± 0.6  26.8 ± 0.6
CC([SiH3])/C(Cl)=C(/O)CN >> C[C@@H]([SiH3])[C@H](Cl)C(=O)CN  67.3 ± 0.6  -7.5 ± 0.6
CC([SiH3])/C(Cl)=C(/O)CN >> C[C@@H]([SiH3])[C@@H](Cl)[C@@]1(O)CN1  75.1 ± 0.6  10.7 ± 0.6
CC([SiH3])/C(Cl)=C(/O)CN >> C[C@@H]([SiH3])[C@H](Cl)[C@]1(O)CN1  76.4 ± 0.6  11.8 ± 0.6
CC([SiH3])/C(Cl)=C(/O)CN >> C.N/C=C(O)\C(Cl)=C\[SiH3]  79.2 ± 2.1  18.2 ± 0.6
CC([SiH3])/C(Cl)=C(/O)CN >> CC([SiH3])C(Cl)=C=CN.O  89.4 ± 0.6  26.9 ± 0.6
C=C(C)C(C)CCC(N)=O >> C=C(C)C(C)CCC(=N)O  45.3 ± 0.7  11.2 ± 0.7
C=C(C)C(C)CCC(N)=O >> C[C@@H]1CCC(=N)OC[C@@H]1C  63.0 ± 0.7  6.6 ± 0.7
C=C(C)C(C)CCC(N)=O >> C[C@@H]1CCC(=N)OC[C@H]1C  64.0 ± 0.7  8.4 ± 0.7
C=C(C)C(C)CCC(N)=O >> C=C(C)C(C)CC=C=O.N  76.2 ± 0.7  37.8 ± 0.7
C=C(C)C(C)CCC(N)=O >> C=C(C)C(C)CC.N=C=O  86.6 ± 0.7  15.4 ± 0.7
C=C(C)C(C)CCC(N)=O >> C#CC.CCCCC(N)=O  118.5 ± 0.7  35.6 ± 0.7
CCC(=C=O)C(Br)=C=C=S >> CCC1=C(Br)C(=C=S)C1=O  11.2 ± 0.7  -2.6 ± 0.7
CCC(=C=O)C(Br)=C=C=S >> C/C=C(\C=O)C(Br)=C=C=S  70.1 ± 0.7  4.7 ± 0.7
COOC(Cl)C=N >> COC(C=N)OCl  46.5 ± 0.5  -16.1 ± 0.5
COOC(Cl)C=N >> COC=N.O=CCl  52.5 ± 2.1  -59.2 ± 0.5
COOC(Cl)C=N >> COOC=C=N.Cl  58.2 ± 0.5  29.9 ± 0.5
COOC(Cl)C=N >> COO/C(Cl)=C/N  68.4 ± 0.5  -1.3 ± 0.5
CCOC1=CCSC1=O >> C=C.O=C1CCSC1=O  51.8 ± 0.6  18.9 ± 0.7
CCOC1=CCSC1=O >> CCOC1=C([O-])[S+]=CC1  58.4 ± 0.7  46.7 ± 2.1
CCOC1=CCSC1=O >> CCOC(=C=O)C1CS1  61.7 ± 0.6  43.0 ± 0.6
CCOC1=CCSC1=O >> CCOC(=C=O)/C=C\S  69.5 ± 0.6  42.2 ± 0.6
CC(C)(S)C(=O)CF >> CC1(C)SC1(O)CF  37.1 ± 0.6  4.0 ± 0.6
CC(C)(S)C(=O)CF >> CC1(C)SC1=O.CF  68.5 ± 0.6  20.4 ± 0.6
CC(C)(S)C(=O)CF >> CC(C)(S)/C(O)=C\F  68.8 ± 0.6  11.1 ± 0.6
CC(C)(S)C(=O)CF >> CC(C)=S.O=CCF  76.0 ± 0.6  23.7 ± 0.6
CC(C)(S)C(=O)CF >> CC(C)S.O=C=CF  82.8 ± 2.1  41.3 ± 0.6
CCSC(C)(CC)N(C)C >> CCC(C)([S-])[N+](C)(C)CC  64.3 ± 0.7  21.4 ± 0.7
CCSC(C)(CC)N(C)C >> C=C.CCC(C)(S)N(C)C  68.7 ± 0.8  21.9 ± 0.7
CCSC(C)(CC)N(C)C >> C/C=C(\C)SCC.CNC  71.5 ± 0.7  16.5 ± 0.7
SC1=C(Br)OC1 >> C=C(S)C(=O)Br  23.7 ± 0.4  -33.8 ± 0.4
SC1=C(Br)OC1 >> Br[C@@]12OC[C@@H]1S2  42.2 ± 0.4  1.6 ± 0.4
SC1=C(Br)OC1 >> SC1[CH-][O+]=C1Br  66.0 ± 0.4  45.0 ± 2.0
C=C1NCC(C)O1 >> C=CCNC(C)=O  51.2 ± 0.6  -11.9 ± 0.5
C=C1NCC(C)O1 >> CC1=NCC(C)O1  60.1 ± 0.5  -15.1 ± 0.5
C=C1NCC(C)O1 >> C=C=NCC(C)O  78.7 ± 0.5  17.5 ± 0.5
N#C/C(=C\CO)N(N)CF >> N=C1OCC=C1N(N)CF  65.5 ± 0.7  -12.4 ± 0.7
N#C/C(=C\CO)N(N)CF >> C=C(C#N)N(N)CF.C=O  70.2 ± 2.1  18.6 ± 0.7
N#C/C(=C\CO)N(N)CF >> N.N#CC(/C=C/O)=N\CF  70.8 ± 0.7  -12.2 ± 0.7
N#C/C(=C\CO)N(N)CF >> C=C=C(C#N)N(N)CF.O  73.7 ± 0.7  26.0 ± 0.7
N#C/C(=C\CO)N(N)CF >> N#C[C@@H]([C@@H]1CO1)N(N)CF  74.2 ± 0.7  16.2 ± 0.7
N#C/C(=C\CO)N(N)CF >> N/N=C\F.N=C=C=CCO  82.8 ± 0.7  49.5 ± 0.7